Isomers by computed energy, kJ/mol (gas phase, no zero-point energy; best shapes found; ±1.9 kJ/mol)

isomer,energy
CC1=CCOC1(C)N,0
C=CC(C)(N)C(C)=O,20
CC(=N)/C(C)=C\CO,42
C[C@@]12CCO[C@]1(N)C2,53
C=C(N)/C(C)=C\CO,65

isomer,energy
C=C1CCC(=O)C=C1C,0
C=C(CC)C(C)=C=C=O,169
C=CCCC(=O)C#CC,179
C=C1CCC(O)=C=C1C,211
CC1=C2C(=O)CCC12C,220